[1,2] hydrogen shift, calculated barrier and reaction energy (gas phase, electronic energies; closed-shell steps only)

barrier, reaction energy in kcal/mol
COCC(C)C#CS | COC/C(C)=C/[C]S | 69.5 ± 0.6 | 25.0 ± 0.6
N#CNC1=C=NCO1 | N#CNc1[c-][nH+]co1 | 49.9 ± 0.6 | -14.2 ± 0.6
C=C(C=N)C1=NCON=C1 | C=C(C=N)C1=NCON[C]1 | 79.8 ± 0.7 | 34.3 ± 0.7
Cn1[c-][n+](C)cc1Cl | CN1[C][NH+](C)[C-]=C1Cl | 98.1 ± 0.6 | 71.2 ± 0.6
CNC#CC#CN | C/N=C\C#C[C]N | 70.4 ± 0.5 | 9.3 ± 0.5
C=NNC(C)=C=C=S | C=[NH+]/N=C(/C)C#C[S-] | 65.9 ± 0.6 | 9.4 ± 0.6
ClC1=N[C]CC1 | ClC1=NC=CC1 | 13.6 ± 2.0 | -64.2 ± 2.0
CC(N)(N)NC#CS | CC(N)(N)[NH+]=C=C[S-] | 41.5 ± 0.6 | 5.7 ± 0.6
CCN1C=CSC1 | CCN1[C]CSC1 | 56.5 ± 0.5 | 22.3 ± 0.5
C#C[C@@](C)(CC)[C@@]1(C)CO1 | C#C[C@@](C)(CC)[C@@]1(C)[CH-][OH+]1 | 75.5 ± 0.4 | 66.2 ± 0.4